Computed reactions, easiest found (electronic energies, gas phase; closed-shell steps only; ±0.5 kcal/mol)

Reactions of CC1=CCOC1=O
→ CC(=C=O)CC=O: Ea = 59 kcal/mol   ΔE = +29 kcal/mol
→ C=CC1(C)OC1=O: Ea = 65 kcal/mol   ΔE = +37 kcal/mol
→ CC(=C=O)/C=C\O: Ea = 79 kcal/mol   ΔE = +34 kcal/mol
→ Cc1ccoc1O: Ea = 109 kcal/mol   ΔE = +16 kcal/mol